Calculated reaction energies (electronic energies, gas phase; reactants and products apart; closed-shell steps only; machine-learned potential, ±2 kJ/mol)

{"reactant": "CCC1=CC(C=N)O1", "reactions_kj_mol": [{"product": "CCC(=O)/C=C\\C=N", "reaction_energy": -112, "type": "ring opening"}, {"product": "CCC1=C/C(=C\\N)O1", "reaction_energy": 13, "type": "[1,3] hydrogen shift"}, {"product": "C#CCC.N=CC=O", "reaction_energy": 81, "type": "retro-[2+2] cycloaddition"}]}


{"reactant": "C=C(C)P/C=C(\\C)OC", "reactions_kj_mol": [{"product": "CO/C(C)=C/P1CC1C", "reaction_energy": -13}, {"product": "C=C(C)P1CC1(C)OC", "reaction_energy": 20}, {"product": "CO/C(C)=C/P=C(C)C", "reaction_energy": 2, "type": "[1,3] hydrogen shift"}]}


{"reactant": "CS/C(C)=N/N.NC1=C(F)[SiH2]1", "reactions_kj_mol": [{"product": "C/C(=N\\N)[S+](C)[SiH2]/C(N)=[C-]/F", "reaction_energy": 88}, {"product": "C=C(SC)N(N)[C@]1(N)[SiH2][C@H]1F", "reaction_energy": -1, "type": "addition"}, {"product": "CSC(C)/[N+](N)=C(/F)C(N)=[SiH-]", "reaction_energy": -25}]}


{"reactant": "CSC(=O)C1CC1", "reactions_kj_mol": [{"product": "CSC1=CCCO1", "reaction_energy": 34, "type": "[1,3] shift of a group"}, {"product": "C=CCC(=O)SC", "reaction_energy": -9}, {"product": "COC(=S)C1CC1", "reaction_energy": 57, "type": "[1,3] shift of a group"}, {"product": "C=C/C=C(\\O)SC", "reaction_energy": 52}, {"product": "OC1(C2CC2)CS1", "reaction_energy": 81}, {"product": "CSC(O)=C1CC1", "reaction_energy": 141, "type": "[1,3] hydrogen shift"}, {"product": "CS.O=C=C1CC1", "reaction_energy": 205, "type": "loss of methanethiol"}, {"product": "CS.O=C1[C@@H]2C[C@H]12", "reaction_energy": 231, "type": "loss of methanethiol"}, {"product": "C=S.O=CC1CC1", "reaction_energy": 169}]}


{"reactant": "CC(=O)P(C)O.Cc1ncc[nH]1", "reactions_kj_mol": [{"product": "CC(=O)P(C)OC1CNC(C)=N1", "reaction_energy": 12, "type": "addition"}, {"product": "CC1=N[C@H]([C@@](C)(O)P(C)O)C=N1", "reaction_energy": -6, "type": "addition"}, {"product": "C.CC(=O)P([O-])n1cc[nH+]c1C", "reaction_energy": 0}, {"product": "CP(O)C(=O)CC1(C)N=CCN1", "reaction_energy": 25, "type": "addition"}]}


{"reactant": "CNC#CC=S", "reactions_kj_mol": [{"product": "CN=C=C=CS", "reaction_energy": 12, "type": "[1,5] hydrogen shift"}, {"product": "CNC1=C=CS1", "reaction_energy": 146, "type": "ring closure (ring of 4)"}, {"product": "C/N=C/C1=CS1", "reaction_energy": 55}, {"product": "CN=C=C=C=S.[H][H]", "reaction_energy": 72, "type": "loss of hydrogen"}]}


{"reactant": "CN/C(C)=C(\\N)C(C)(C)N", "reactions_kj_mol": [{"product": "CC(C)(N)C(=N)C(C)(C)N", "reaction_energy": -46}]}


{"reactant": "CC1=C=C(F)COCC1=N", "reactions_kj_mol": [{"product": "C=C1C=C(F)COCC1=N", "reaction_energy": -107, "type": "[1,3] hydrogen shift"}, {"product": "CC1=C2C(F)=COCC12N", "reaction_energy": 54}, {"product": "C=C(F)/C=C(\\C)C(=N)C=O", "reaction_energy": -118}, {"product": "CC=C=C(F)COCC#N", "reaction_energy": -19}]}